Isomers by computed energy, kJ/mol (gas phase, electronic energies; best shapes found; ±2 kJ/mol)

NC/N=C(\S)C(=S)Cl < N/C=N/S/C=C(\S)Cl < C=NC(SN)C(=S)Cl < NCN1SC1C(=S)Cl < NC/N=[S+]\C=C(\[S-])Cl < NCN1S/C1=C(\S)Cl
0, 12, 48, 80, 103, 120

---

CC1=CCN(C)C1Cl < C=C/C(C)=C/NCCl < C=C=C(C)C(Cl)NC
0, 43, 115

---

CC1C[BH-]2[NH2+]C2C1 < B[C@H]1C[C@@H](C)CN1 < BC(N)CC(=C)C < C=C(C)[C@H]1[BH2-][C@@H]1[NH3+]
0, 105, 142, 237

---

CC1=NN=C2CN2S1 < CC1[N-]N=C=CN=[S+]1 < CC1N=NC2=CN2S1
0, 48, 187

---

CN[C@H]1C[C@@H](CO)C=CN1 < C/N=C/CC(CO)CC=N < CN1[C@H]2C[C@@H](CO)C[C@@H]1N2
0, 28, 62

---

C=C(N=N)OC(C)=O < CC(=O)OC(C)=[N+]=[N-] < CC1=NN2OC2(C)O1
0, 11, 100